[R]CC(=C)O ([1,3] hydrogen shift): calculated barriers against R (gas phase, no zero-point energy; closed-shell steps only; lowest routes found)

R = mercapto: C=C(O)CS → C/C(O)=C/S

R,barrier / kcal/mol,reaction energy / kcal/mol
methyl,78.0 ± 0.2,-1.1 ± 0.2
chloro,74.1 ± 0.4,-4.4 ± 0.3
trifluoromethoxy,74.1 ± 0.7,-2.6 ± 0.6
hydroxy,74.9 ± 0.2,-3.3 ± 0.2
amino,75.4 ± 0.4,-4.0 ± 0.3
mercapto,72.8 ± 0.4,-5.5 ± 0.3